Calculated barriers (electronic energies, gas phase; relative to separate molecules)

**C/C=C/[N+](=O)[O-].P**
  C/C=C/N(O)OP   activation energy 36.0 ± 2.1 kcal/mol
  C/C=C/N=O.O=[PH3]   activation energy 42.0 ± 0.5 kcal/mol
  CC/C=[N+](/[O-])OP   activation energy 44.2 ± 2.1 kcal/mol

**C[C@@H](S)[C@](C)(CO)[C@@H](N)S**
  C[C@@H](S)[C@](C)(CO)[C@@H]([NH3+])[S-]   activation energy 29.8 ± 0.7 kcal/mol
  C=C[C@](C)(CO)[C@@H](N)S.S   activation energy 69.0 ± 0.7 kcal/mol
  CC=S.C[C@@H](CO)[C@@H](N)S   activation energy 76.0 ± 0.7 kcal/mol
  C[C@H](CO)[C@@H](C)S.NC=S   activation energy 76.2 ± 0.8 kcal/mol
  C=O.C[C@H]([C@@H](C)S)[C@@H](N)S   activation energy 92.9 ± 0.7 kcal/mol